Easiest reactions found, calculated (gas phase, electronic energies; reactants and products apart; closed-shell steps only; from a machine-learned potential)

# C[C@@H](F)[C@](N)(O)C#CO
* C[C@@H](F)[C@]([NH3+])(O)C#C[O-], ΔE +9 ± 3 kJ/mol, activation energy 139 ± 3 kJ/mol
* CC(F)C(N)=C=C=O.O, ΔE -79 ± 3 kJ/mol, activation energy 169 ± 3 kJ/mol
* CC(F)C(=N)C#CO.O, ΔE +40 ± 3 kJ/mol, activation energy 218 ± 3 kJ/mol
* C#CO.CC(F)C(N)=O, ΔE -11 ± 3 kJ/mol, activation energy 230 ± 3 kJ/mol
* C=CF.NC(O)=C=CO, ΔE +64 ± 3 kJ/mol, activation energy 241 ± 3 kJ/mol
* C[C@@H](F)[C@](N)(O)C=C=O, ΔE -135 ± 3 kJ/mol, activation energy 258 ± 3 kJ/mol

# CBC(C)CO.CC1(C)OC1N
* C[BH-]1[OH+]C(C)(C)C(N)C1(C)CO, ΔE -166 ± 4 kJ/mol, activation energy 127 ± 4 kJ/mol

# CC(Br)P(C)S.CC1C(S)=C1Cl
* C[C@@H]1[C@H](S)[C@@]1(Cl)SP(C)[C@@H](C)Br, ΔE -183 ± 4 kJ/mol, activation energy 204 ± 4 kJ/mol

# CC(Br)C(C)(C)CCO
* Br.C=CC(C)(C)CCO, ΔE +91 ± 3 kJ/mol, activation energy 209 ± 3 kJ/mol
* CC(C)C(C)(Br)CCO, ΔE -6 ± 3 kJ/mol, activation energy 238 ± 3 kJ/mol
* C=CC(C)(C)C(C)Br.O, ΔE +41 ± 3 kJ/mol, activation energy 293 ± 3 kJ/mol

# CC=C=CC(=O)N=C=O
* C#CC(C)C(=O)N=C=O, ΔE +25 ± 3 kJ/mol, activation energy 157 ± 3 kJ/mol
* C/C=C(\C=C=O)OC#N, ΔE +109 ± 3 kJ/mol, activation energy 219 ± 3 kJ/mol
* CC#CC=C=O.N=C=O, ΔE +121 ± 3 kJ/mol, activation energy 256 ± 3 kJ/mol
* C=CC1=CC1(O)N=C=O, ΔE +151 ± 3 kJ/mol, activation energy 269 ± 3 kJ/mol
* C#CC=C.O=C=NC=O, ΔE +141 ± 3 kJ/mol, activation energy 353 ± 3 kJ/mol
* C=CC1=CC(=O)NC1=O, ΔE -125 ± 3 kJ/mol, activation energy 361 ± 3 kJ/mol

# C=C1N2CCCC12F
* C=CCC1(F)N=C1C, ΔE +13 ± 2 kJ/mol, activation energy 255 ± 2 kJ/mol
* C=C(F)C1=NCCC1, ΔE -111 ± 2 kJ/mol, activation energy 268 ± 2 kJ/mol
* C#CC1(F)CCCN1, ΔE -21 ± 2 kJ/mol, activation energy 339 ± 3 kJ/mol
* C[C@@]12[C@H]3CCN1[C@]32F, ΔE +86 ± 2 kJ/mol, activation energy 585 ± 3 kJ/mol

# CCCC(C)(C)SSN
* C=C(C)CCC.NSS, ΔE +109 ± 3 kJ/mol, activation energy 280 ± 3 kJ/mol
* CCC=C(C)C.NSS, ΔE +106 ± 3 kJ/mol, activation energy 283 ± 3 kJ/mol
* CCC(C)(C)CSSN, ΔE +12 ± 3 kJ/mol, activation energy 374 ± 3 kJ/mol

# C=COCP.SCC1BO1
* PCO[C@@H]1CBO[C@H]1CS, ΔE -240 ± 3 kJ/mol, activation energy 10 ± 3 kJ/mol
* C[C@@H](OCP)SC[C@@H]1BO1, ΔE -87 ± 3 kJ/mol, activation energy 169 ± 3 kJ/mol

# C[C@@H]1CSC[C@H](C)N1C
* C/C=C/SCC(C)NC, ΔE +70 ± 3 kJ/mol, activation energy 273 ± 3 kJ/mol
* C=CCSCC(C)NC, ΔE +73 ± 3 kJ/mol, activation energy 303 ± 3 kJ/mol
* CC(C)N(C)C(C)C=S, ΔE +83 ± 3 kJ/mol, activation energy 352 ± 9 kJ/mol

# C[C@@H](N=C=O)[Si@@H](F)/C=C\O
* C[C@H]1NC(=O)[C@@H](C=O)[Si@@H]1F, ΔE -50 ± 3 kJ/mol, activation energy 159 ± 3 kJ/mol
* CC1=NC(=O)[C@@H](O)C[Si@@H]1F, ΔE -7 ± 3 kJ/mol, activation energy 310 ± 3 kJ/mol

# O=C1C(Cl)=NC1Cl
* O=C=C(Cl)/N=C/Cl, ΔE +14 ± 2 kJ/mol, activation energy 130 ± 2 kJ/mol
* N#CCl.O=C=CCl, ΔE +76 ± 2 kJ/mol, activation energy 191 ± 2 kJ/mol
* O=C1C=NC1(Cl)Cl, ΔE +20 ± 2 kJ/mol, activation energy 220 ± 2 kJ/mol

# C=C1CB1C.NOC(=O)SN
* C=C1C[B-]1(C)[NH2+]OC(=O)SN, ΔE -116 ± 3 kJ/mol, activation energy 39 ± 3 kJ/mol